Calculated reactions, lowest barriers found (gas phase, no zero-point energy; reactants and products apart; closed-shell steps only)

From C=C/C=C/OC.C[Si](C)(Cl)CS

| product | reaction energy (kcal/mol) | barrier (kcal/mol) | kind |
|---|---|---|---|
| C/C=C/C(OC)SC[Si](C)(C)Cl | -18.6 ± 0.8 | 41.8 ± 2.2 | addition |
| COC/C=C/CSC[Si](C)(C)Cl | -14.6 ± 0.8 | 55.8 ± 0.8 | addition |
| C=CC[C@@H](C[Si@@](C)(Cl)CS)OC | -14.1 ± 0.8 | 83.4 ± 0.8 | addition |

---

From CC=C=C(C)OOC

| product | reaction energy (kcal/mol) | barrier (kcal/mol) | kind |
|---|---|---|---|
| C/C=C\C(C)=O.C=O | -70.8 ± 0.3 | 12.2 ± 0.4 | loss of formaldehyde |

---

From C[Si](C)(Cl)CC1CCC1.NO

| product | reaction energy (kcal/mol) | barrier (kcal/mol) | kind |
|---|---|---|---|
| CC1CCC1.C[Si](C)(Cl)NO | -11.1 ± 0.8 | 59.5 ± 0.8 |  |

---

From CC[C@@H]1CN[C@H](F)C1

| product | reaction energy (kcal/mol) | barrier (kcal/mol) | kind |
|---|---|---|---|
| CCC1CC=NC1.F | 12.3 ± 0.6 | 38.4 ± 0.6 | loss of hydrogen fluoride |
| C=NC(F)CCCC | 15.9 ± 0.6 | 107.1 ± 0.6 |  |

---

From C/C=C/C1OCCCS1

| product | reaction energy (kcal/mol) | barrier (kcal/mol) | kind |
|---|---|---|---|
| CC/C=C\SCCC=O | 2.0 ± 0.6 | 52.9 ± 0.6 |  |
| CC/C=C/SCCC=O | 2.3 ± 0.6 | 64.8 ± 0.6 |  |
| C/C=C/C=[O+]/CCC[S-] | 56.8 ± 2.1 | 66.0 ± 2.2 | ring opening |
| C=CCOC(S)/C=C/C | 21.8 ± 0.6 | 76.9 ± 2.1 |  |
| C=CCSC(O)/C=C/C | 12.6 ± 0.6 | 78.9 ± 0.6 |  |
| C=C/C=C/SCCCO | 10.6 ± 0.6 | 83.8 ± 0.6 |  |

---

From CCC(N)=C=NS

| product | reaction energy (kcal/mol) | barrier (kcal/mol) | kind |
|---|---|---|---|
| CCC(=N)/C=N/S | -19.3 ± 0.5 | 43.2 ± 0.5 | [1,3] hydrogen shift |

---

From C=C(CC)C(=O)O

| product | reaction energy (kcal/mol) | barrier (kcal/mol) | kind |
|---|---|---|---|
| CCC1(C)OC1=O | 22.8 ± 0.3 | 64.4 ± 0.3 |  |
| C=CCC.O=C=O | -1.9 ± 0.3 | 72.5 ± 0.3 | loss of carbon dioxide |
| C[C@@H]1C[C@@H]1C(=O)O | 5.3 ± 0.3 | 83.1 ± 2.0 |  |

---

From C=CC(C)C(C)(C)/N=C/C

| product | reaction energy (kcal/mol) | barrier (kcal/mol) | kind |
|---|---|---|---|
| C/C=C/CC(C)N=C(C)C | -3.8 ± 0.7 | 42.8 ± 0.7 | [3,3] sigmatropic shift |
| C/C=C/C.C=C(C)/N=C/C | 18.4 ± 0.7 | 57.4 ± 0.7 |  |
| C=CNC(C)(C)C(C)C=C | 4.5 ± 0.7 | 66.4 ± 0.7 | [1,3] hydrogen shift |

---

From CN[C@@](S)(O[C@@H](Cl)CF)SC

| product | reaction energy (kcal/mol) | barrier (kcal/mol) | kind |
|---|---|---|---|
| C[NH2+][C@@]([S-])(O[C@@H](Cl)CF)SC | 7.3 ± 0.8 | 28.1 ± 0.8 | [1,3] hydrogen shift |
| CNC(=S)OC(Cl)CF.CS | -6.0 ± 0.8 | 32.4 ± 0.8 | loss of methanethiol |
| CNC(=S)SC.OC(Cl)CF | -10.6 ± 0.8 | 33.9 ± 0.8 |  |
| C/N=C(/OC(Cl)CF)SC.S | 2.9 ± 0.8 | 39.1 ± 0.8 | loss of hydrogen sulfide |
| CN[C@](C)(O[C@@H](Cl)CF)SS | -9.3 ± 0.8 | 49.2 ± 0.8 |  |

---

From CSC(C)(CF)OC(C)=O

| product | reaction energy (kcal/mol) | barrier (kcal/mol) | kind |
|---|---|---|---|
| C=C(CF)SC.CC(=O)O | 14.2 ± 0.7 | 42.4 ± 0.7 | loss of acetic acid |
| C=C(O)OC(C)(CF)SC | 26.8 ± 0.7 | 74.0 ± 0.7 | [1,3] hydrogen shift |
| CC(=S)CF.COC(C)=O | 18.9 ± 0.7 | 83.0 ± 0.7 |  |

---

From BO.C[Si](C)(Cl)CCCl

| product | reaction energy (kcal/mol) | barrier (kcal/mol) | kind |
|---|---|---|---|
| C[SiH](C)Cl.OBCCCl | -1.3 ± 0.6 | 37.8 ± 0.6 |  |
| C[Si](C)(Cl)C(BO)CCl.[H][H] | -0.5 ± 0.6 | 43.0 ± 0.6 |  |
| C[Si](Cl)(CBO)CCCl.[H][H] | -0.7 ± 0.6 | 44.7 ± 0.6 |  |
| C[Si](C)(Cl)CC(Cl)BO.[H][H] | 2.1 ± 0.6 | 47.4 ± 0.6 |  |
| BO[Si](C)(Cl)CCCl.C | -24.6 ± 0.6 | 48.1 ± 0.6 |  |
| BO[Si](C)(C)Cl.CCCl | -25.2 ± 0.6 | 48.5 ± 0.6 |  |

---

From O=C1CC2CN=CN12

| product | reaction energy (kcal/mol) | barrier (kcal/mol) | kind |
|---|---|---|---|
| O=C1CC2CN1C=N2 | 5.5 ± 0.6 | 47.3 ± 0.6 | [1,3] shift of a group |
| C=CC/N=C\N=C=O | 4.1 ± 0.6 | 48.4 ± 0.6 |  |
| O=CCC1C=NC=N1 | 1.2 ± 0.6 | 53.8 ± 0.6 |  |
| O=C=CC1CNC=N1 | 7.3 ± 0.6 | 58.5 ± 0.6 |  |